Lowest calculated barriers found (gas phase, electronic energies; reactants and products apart; closed-shell steps only; from a machine-learned potential)

{"reactant": "CC#C/C=C\\O.C[Si]1(N=O)CO1", "reactions_kcal_mol": [{"product": "CC#C/C=C\\O[Si](C)(N=O)OC", "barrier": 14.0, "reaction_energy": -70.0, "error": 2.2}, {"product": "CC(=C=CC=O)ON[Si]1(C)CO1", "barrier": 16.9, "reaction_energy": -38.2, "error": 2.2, "type": "addition"}, {"product": "C=C=C(/C=C\\O)ON[Si]1(C)CO1", "barrier": 19.1, "reaction_energy": -32.6, "error": 2.2, "type": "addition"}]}

---

{"reactant": "C=C[C@@H]1O[C@H](N)C(C)=C1C#N", "reactions_kcal_mol": [{"product": "C=CC(O)/C(C#N)=C(/C)C=N", "barrier": 56.8, "reaction_energy": 14.2, "error": 0.8}, {"product": "CC1=C=C=NC/C=C\\OC1N", "barrier": 69.9, "reaction_energy": 50.5, "error": 0.8, "type": "[3,3] sigmatropic shift"}, {"product": "C=CC(OC=N)/C(C#N)=C/C", "barrier": 85.8, "reaction_energy": 11.0, "error": 0.8}]}

---

{"reactant": "C=C1NC1(O)OC1=NCP1N", "reactions_kcal_mol": [{"product": "C=C1N=C1O.NP1CNC1=O", "barrier": 23.8, "reaction_energy": 6.2, "error": 0.8}, {"product": "C=N/C(OC1(O)NC1=C)=P\\N", "barrier": 44.4, "reaction_energy": 14.2, "error": 0.8, "type": "ring opening"}, {"product": "C=CNC(=O)OC1=NCP1N", "barrier": 48.1, "reaction_energy": -48.2, "error": 0.8}, {"product": "C=C/N=C(/O)OC1=NCP1N", "barrier": 68.7, "reaction_energy": -29.1, "error": 0.8}]}

---

{"reactant": "C#C/C(=C\\CO)C(C)C", "reactions_kcal_mol": [{"product": "CC(C)C1=C=COCC1", "barrier": 80.2, "reaction_energy": 13.3, "error": 0.4}]}

---

{"reactant": "FC1(S)CBN=N1", "reactions_kcal_mol": [{"product": "C=C(S)/N=N/BF", "barrier": 17.2, "reaction_energy": -33.8, "error": 0.5}, {"product": "C=C(F)/N=N/BS", "barrier": 23.0, "reaction_energy": -8.9, "error": 0.5}, {"product": "FC1([S-])CBN=[NH+]1", "barrier": 25.1, "reaction_energy": 9.8, "error": 0.7, "type": "[1,3] hydrogen shift"}, {"product": "N=NC1(F)CBS1", "barrier": 43.3, "reaction_energy": -4.4, "error": 0.5}, {"product": "FC12CBNN1S2", "barrier": 49.8, "reaction_energy": -17.1, "error": 0.6}]}

---

{"reactant": "CB(S)C(C)=C=O", "reactions_kcal_mol": [{"product": "CB=S.CC=C=O", "barrier": 46.0, "reaction_energy": 24.3, "error": 0.5}, {"product": "CC#COB(C)S", "barrier": 48.0, "reaction_energy": 15.0, "error": 0.5, "type": "[1,3] shift of a group"}, {"product": "CC(=O)/C(C)=B/S", "barrier": 58.4, "reaction_energy": 30.8, "error": 0.5, "type": "[1,3] shift of a group"}, {"product": "CB(S)C1CC1=O", "barrier": 75.5, "reaction_energy": 29.0, "error": 0.5}, {"product": "CC1B(S)CC1=O", "barrier": 83.7, "reaction_energy": 16.1, "error": 0.5}, {"product": "CB1SOC=C1C", "barrier": 95.3, "reaction_energy": 7.5, "error": 0.5}]}